Substituent effects on [R]C(C)=O with methanethiol, computed (gas phase, no zero-point energy; relative to separate molecules; closed-shell steps only; lowest routes found; ±0.5 kcal/mol)

R = fluoromethyl: CC(=O)CF.CS → COC(C)(S)CF

| R | barrier (kcal/mol) | reaction energy (kcal/mol) |
|---|---|---|
| trimethylsilyl | 69 | -5 |
| acetyl | 73 | -2 |
| fluoromethyl | 75 | -2 |
| H | 73 | -5 |
| ethyl | 79 | 0 |